Calculated start, saddle point and product (electronic energies, gas phase; machine-learned potential, ±0.6 kcal/mol)

CC/C(C)=C(\CC)CN → C=C(CC)C(=C)CC.N (loss of ammonia)

Start (Å)
C -1.1 2.0 1.8
C -1.2 1.4 0.4
C -0.8 -0.0 0.3
C -1.7 -1.0 1.1
C 0.2 -0.5 -0.4
C 1.1 0.5 -1.3
C 2.3 1.0 -0.5
C 0.7 -1.9 -0.4
N -0.1 -2.6 -1.5
H -1.4 3.0 1.8
H -0.1 1.9 2.1
H -1.7 1.4 2.5
H -0.7 2.0 -0.3
H -2.3 1.5 0.1
H -1.3 -1.1 2.1
H -1.7 -2.0 0.6
H -2.7 -0.6 1.1
H 0.5 1.3 -1.7
H 1.5 -0.1 -2.1
H 1.9 1.7 0.3
H 2.9 1.6 -1.1
H 2.9 0.2 -0.0
H 0.5 -2.4 0.5
H 1.8 -1.9 -0.6
H 0.4 -3.5 -1.7
H -0.0 -2.1 -2.4

Saddle point (Å), 54.9 kcal/mol above the start
C -1.0 2.1 1.5
C -1.5 1.3 0.3
C -0.9 -0.1 0.3
C -1.7 -1.1 0.8
C 0.4 -0.4 -0.2
C 1.2 0.6 -0.9
C 2.5 1.1 -0.1
C 0.8 -1.7 -0.2
N -0.3 -2.5 -1.2
H -1.5 3.1 1.5
H 0.0 2.2 1.5
H -1.4 1.6 2.4
H -1.2 1.8 -0.6
H -2.6 1.2 0.3
H -1.4 -2.1 1.2
H -1.2 -2.2 -0.8
H -2.7 -0.8 1.3
H 0.7 1.5 -1.3
H 1.6 0.2 -1.9
H 2.1 1.6 0.8
H 3.1 1.8 -0.7
H 3.1 0.3 0.2
H 0.7 -2.3 0.7
H 1.7 -1.9 -0.7
H -0.3 -3.6 -1.2
H -0.2 -2.2 -2.2

Product (Å), +8.3 kcal/mol from the start
C -1.2 2.1 1.7
C -1.7 1.2 0.6
C -1.0 -0.1 0.6
C -1.7 -1.3 0.8
C 0.4 -0.1 0.4
C 1.0 0.7 -0.8
C 2.4 0.6 -1.0
C 1.2 -0.9 1.2
N -0.1 -2.9 -1.9
H -1.8 3.1 1.6
H -0.2 2.3 1.6
H -1.4 1.7 2.6
H -1.6 1.7 -0.4
H -2.8 1.1 0.7
H -1.2 -2.2 0.8
H -0.6 -2.1 -1.5
H -2.8 -1.2 0.9
H 0.7 1.7 -0.6
H 0.4 0.4 -1.7
H 3.0 0.9 -0.1
H 2.7 1.2 -1.9
H 2.8 -0.5 -1.2
H 0.8 -1.4 2.0
H 2.3 -0.9 1.0
H -0.4 -2.8 -2.9
H 0.9 -2.6 -1.9

Changing bonds at start, saddle and product (Å; atoms numbered as listed): C4–H16 1.09, 2.04, 2.67; C8–N9 1.47, 1.67, 3.92; N9–H16 2.73, 1.04, 1.01


O=C(O)CCSSCCl → O=C(O)CCSCSCl

Start (Å)
C 1.0 -0.2 -3.1
S 1.8 -0.4 -1.5
S 1.5 1.3 -0.6
C -0.1 1.0 0.3
Cl 1.2 -1.6 -4.1
C -0.0 -0.0 1.4
C -1.3 -0.3 2.0
O -2.4 0.2 1.6
O -1.2 -1.1 3.1
H -0.1 0.0 -2.9
H 1.4 0.7 -3.6
H -0.9 0.7 -0.5
H -0.4 2.0 0.7
H 0.7 0.3 2.1
H 0.3 -1.0 1.0
H -2.1 -1.2 3.4

Saddle point (Å), 44.5 kcal/mol above the start
C 1.0 0.3 -2.7
S 1.8 -0.8 -1.7
S 1.4 1.2 -0.7
C -0.2 0.8 0.1
Cl 1.3 -1.7 -4.0
C -0.0 -0.0 1.3
C -1.3 -0.3 2.0
O -2.4 0.2 1.7
O -1.2 -1.1 3.1
H -0.1 0.3 -2.8
H 1.6 0.9 -3.4
H -0.9 0.3 -0.6
H -0.6 1.8 0.3
H 0.7 0.5 2.0
H 0.4 -1.0 1.1
H -2.1 -1.2 3.5

Product (Å), +7.2 kcal/mol from the start
C 1.1 0.5 -2.3
S 1.7 -1.2 -1.7
S 1.2 1.5 -0.8
C -0.3 1.0 0.0
Cl 1.4 -2.2 -3.4
C -0.1 0.0 1.1
C -1.3 -0.3 1.9
O -2.4 0.1 1.6
O -1.1 -1.1 2.9
H 0.1 0.4 -2.7
H 1.8 0.9 -3.0
H -1.0 0.6 -0.7
H -0.8 1.9 0.4
H 0.7 0.4 1.9
H 0.3 -0.9 0.8
H -2.0 -1.3 3.4

Bond lengths, start to saddle to product (Å; atoms in order): C1–Cl5 1.77, 2.43, 2.95; S2–S3 2.03, 2.16, 2.88; C1–S3 2.95, 2.18, 1.80; S2–Cl5 2.90, 2.55, 2.04


C[C@H]1C[C@@H]2C(=N)S[C@@]1(C)C2=O → C=C1C(=O)[C@@H](C(=N)S)C[C@@H]1C

Start (Å)
C -1.3 0.2 -1.8
C -0.7 -0.5 -0.6
C 0.7 -1.1 -0.8
C 1.6 -0.4 0.2
C 1.4 -1.0 1.5
N 2.1 -1.8 2.2
S -0.2 -0.6 2.1
C -0.5 0.5 0.6
C -1.6 1.5 0.9
C 0.9 0.9 0.4
O 1.3 2.1 0.3
H -2.3 0.6 -1.7
H -0.6 1.1 -2.0
H -1.3 -0.4 -2.7
H -1.4 -1.3 -0.3
H 0.7 -2.2 -0.7
H 1.0 -0.8 -1.8
H 2.7 -0.3 -0.1
H 3.0 -2.0 1.7
H -1.1 2.5 0.8
H -2.0 1.5 1.9
H -2.4 1.5 0.2

Saddle point (Å), 74.9 kcal/mol above the start
C -1.1 0.2 -2.1
C -0.9 -0.4 -0.7
C 0.5 -1.1 -0.7
C 1.5 -0.4 0.3
C 1.4 -1.0 1.7
N 2.4 -1.5 2.3
S -0.2 -0.9 2.4
C -0.7 0.8 0.2
C -1.6 1.7 0.7
C 0.8 1.0 0.5
O 1.3 2.0 0.6
H -2.1 0.8 -2.1
H -0.3 0.9 -2.4
H -1.2 -0.6 -2.8
H -1.7 -1.0 -0.4
H 0.4 -2.2 -0.3
H 0.9 -1.2 -1.7
H 2.5 -0.3 -0.1
H 3.2 -1.5 1.7
H -1.3 2.6 1.2
H -1.2 0.7 1.5
H -2.7 1.5 0.5

Product (Å), +14.0 kcal/mol from the start
C -1.5 -0.2 -2.0
C -0.8 -0.2 -0.6
C 0.6 -0.9 -0.6
C 1.4 -0.3 0.5
C 1.4 -1.1 1.8
N 2.4 -1.8 2.2
S -0.1 -1.3 2.7
C -0.6 1.1 -0.0
C -1.3 2.2 -0.1
C 0.7 1.1 0.7
O 1.2 2.0 1.4
H -2.5 0.2 -1.9
H -0.9 0.4 -2.7
H -1.6 -1.2 -2.4
H -1.5 -0.8 0.1
H 0.5 -2.0 -0.6
H 1.1 -0.6 -1.6
H 2.4 -0.1 0.2
H 3.2 -1.7 1.5
H -1.0 3.1 0.4
H -0.8 -0.3 2.2
H -2.2 2.3 -0.7

Bond lengths, start to saddle to product (Å; atoms in order): S7–C8 1.84, 2.74, 3.71; C9–H21 1.09, 1.32, 3.49; S7–H21 2.69, 2.06, 1.34